Computed reactions and their energies (gas phase, no zero-point energy; products apart; ±0.6 kcal/mol)

reaction, reaction energy (kcal/mol)
CC(C)[C@]1(Br)C[C@H]1F -> C=C(C(C)C)C(F)Br | -9
CC(C)[C@]1(Br)C[C@H]1F -> C=CC(F)(Br)C(C)C | -12
CC(C)[C@]1(Br)C[C@H]1F -> CC(C)=C(Br)CCF | -12
CC(C)[C@]1(Br)C[C@H]1F -> Br.CC(C)=C1CC1F | 26
CC(C)[C@]1(Br)C[C@H]1F -> Br.CC(C)C1=CC1F | 33
CC(C)[C@]1(Br)C[C@H]1F -> C/C(F)=C(/Br)C(C)C | -12
CC(C)[C@]1(Br)C[C@H]1F -> CC(C)C1(Br)C=C1.F | 30